Calculated relative energies of isomers, kJ/mol (gas phase, electronic energies; best shapes found)

isomer,energy
C=C(C)/C(C=C=O)=[N+](\C)[O-],0
C=C(C)C(=C=C=O)N(C)O,30 ± 3
CC(C)=C(C#C[O-])[N+](C)=O,156 ± 9